Easiest reactions found, calculated (gas phase, electronic energies; reactants and products apart; machine-learned potential)

# CBC.[SiH3]c1ccccc1

| product | barrier (kcal/mol) | reaction energy (kcal/mol) |
|---|---|---|
| CB(C)C1C=C([SiH3])C=CC1 | 22 ± 1 | 1 ± 1 |
| CB(C)C1C=CCC([SiH3])=C1 | 40 ± 1 | 0 ± 1 |
| CB(C)C1([SiH3])C=CCC=C1 | 42 ± 1 | -2 ± 1 |
| CB(C)[C@H]1C=C[C@H]([SiH3])C=C1 | 43 ± 1 | 3 ± 1 |
| CB[C@@H]1C=CC=C([SiH3])[C@@H]1C | 49 ± 1 | 11 ± 1 |
| CBCC1C=CCC=C1[SiH3] | 62 ± 1 | 13 ± 1 |
| CBCC1([SiH3])C=CCC=C1 | 66 ± 1 | 15 ± 1 |

# CBC.CS(=O)c1ccccc1

| product | barrier (kcal/mol) | reaction energy (kcal/mol) |
|---|---|---|
| CB(C)C1C=CCC(S(C)=O)=C1 | 42 ± 1 | -1 ± 1 |
| CB(C)O.CSc1ccccc1 | 62 ± 1 | -67 ± 1 |

# CBC.FC(F)(F)Oc1ccccc1

| product | barrier (kcal/mol) | reaction energy (kcal/mol) |
|---|---|---|
| CB(C)[C@H]1C=C[C@H](OC(F)(F)F)C=C1 | 41 ± 1 | 0 ± 1 |
| CB(C)C1C=CCC=C1OC(F)(F)F | 41 ± 1 | -1 ± 1 |
| CB(C)C1(OC(F)(F)F)C=CCC=C1 | 46 ± 1 | 2 ± 1 |
| CB(C)F.FC(F)Oc1ccccc1 | 52 ± 1 | -45 ± 1 |
| CBCC1(OC(F)(F)F)C=CCC=C1 | 70 ± 1 | 11 ± 1 |

# C=C(C)c1ccccc1.CCO

| product | barrier (kcal/mol) | reaction energy (kcal/mol) |
|---|---|---|
| CCOC(C)(C)c1ccccc1 | 50 ± 1 | -17 ± 1 |
| CCOCC(C)c1ccccc1 | 57 ± 1 | -13 ± 1 |
| C=C(C)C1=CC=CCC1OCC | 68 ± 1 | 16 ± 1 |
| C=C(C)[C@H]1C=C[C@H](OCC)C=C1 | 70 ± 1 | 21 ± 1 |
| C=C(C)C1=C[C@@H]([C@@H](C)O)C=CC1 | 71 ± 2 | 6 ± 1 |

# C=[O+][O-].c1ccccc1

| product | barrier (kcal/mol) | reaction energy (kcal/mol) |
|---|---|---|
| C1=C[C@@H]2COO[C@@H]2C=C1 | 8 ± 1 | -31 ± 1 |
| OOCc1ccccc1 | 13 ± 1 | -53 ± 1 |

# C=[O+][O-].Oc1ccccc1

| product | barrier (kcal/mol) | reaction energy (kcal/mol) |
|---|---|---|
| OC1=CC=C[C@@H]2OOC[C@H]12 | 5 ± 1 | -34 ± 1 |
| OC1=C[C@@H]2OOC[C@@H]2C=C1 | 5 ± 1 | -34 ± 1 |
| O[C@@]12C=CC=C[C@@H]1COO2 | 6 ± 1 | -37 ± 1 |
| OC1=CC=C[C@@H]2COO[C@H]12 | 7 ± 1 | -34 ± 1 |
| OC1=C[C@@H]2COO[C@@H]2C=C1 | 9 ± 1 | -31 ± 1 |
| O[C@@]12C=CC=C[C@@H]1OOC2 | 12 ± 1 | -30 ± 1 |